Loss of propene: 6 computed examples (electronic energies, gas phase; products apart; closed-shell steps only; ±0.6 kcal/mol)

(reaction energy; kcal/mol)
- C#CN(C=C)CCC → C#C/N=C/C.C=CC: 15.0
- C=C(Br)C(N)(CO)CCC → C/C(Br)=C(/N)CO.C=CC: 17.1
- C#CN(C=C)CCC → C#C/N=C\C.C=CC: 15.3
- CC(C)N(C)C(N)=O → C/N=C(\N)O.C=CC: 34.7
- C=C(C)C(O)SC → C=CC.CSC=O: 9.6
- C=CCC(O)C#CCC → C=CC.CCC#CC=O: 15.1